Loss of ethane, calculated reaction energy (gas phase, no zero-point energy; products apart; closed-shell steps only; from a machine-learned potential, ±3 kJ/mol)

(reaction energy; kJ/mol)
- CCS/C(F)=C(\C)C=O → C=C(C=O)C(F)=S.CC: 89
- CCC(C)(O)C(N)=C(C)C → CC.CC(=O)C(N)=C(C)C: 21
- CCC(O)=C=C(O)C#CCl → CC.O=C(C#CO)C#CCl: 112
- BN[C@@H](C)[C@@H](O)CC → BNC(C)C=O.CC: 67
- CC[C@@]1(N)CCCO[C@H]1C → CC.CC1OCCCC1=N: 73